Isomers, calculated energies in kcal/mol (gas phase, no zero-point energy; best shapes found)

C[C@@H](O)C[C@@]1(C)N[C@H]1O < C[C@H]1C[C@@H](C)ON[C@H]1O < CCCC(C)ONC=O < C[C@H](C=O)C[C@@H](C)ON
0.0, 6.8 ± 0.6, 11.8 ± 0.6, 19.1 ± 0.6

FCCCc1ccccc1 < F[C@H]1CCC2=CC=CC[C@@H]21 < F[C@H]1CCC2=CCC=C[C@@H]21 < F[C@H]1CC[C@H]2C=CC=C[C@H]12 < FCC1CC12C=CCC=C2
0.0, 16.3 ± 0.7, 18.1 ± 0.7, 21.5 ± 0.7, 40.6 ± 0.7

C=C(OC)C(=O)C(O)O < COC1(C(O)O)CC1=O < COC1=C(C(O)O)OC1
0.0, 28.4 ± 0.4, 33.2 ± 0.4

C=CC(=O)OCC(C)C(C)=N < C[C@H]1COC2=CCN[C@]1(C)O2 < C/C(=[NH+]/CC#C[O-])C(C)CO < C[C-]1/[NH+]=C\C=C(/O)OCC1C
0.0, 26.7 ± 0.8, 57.1 ± 0.8, 64.5 ± 0.8